Easiest reactions found, calculated (gas phase, electronic energies; relative to the pair in contact; products in contact)

**C=NCC1CC1.O=N[O-]**
1. O=NC/N=C\C1CC1.[OH-]; barrier 178 ± 3 kJ/mol   ΔE = 93 ± 3 kJ/mol
2. C=NCC(C[CH2-])ON=O; barrier 342 ± 9 kJ/mol   ΔE = 202 ± 3 kJ/mol

---

**C/N=C/N(C)C.[Cl-]**
1. C/N=C/[N-]C.CCl; barrier 221 ± 2 kJ/mol   ΔE = 183 ± 2 kJ/mol

---

**C/N=C/Oc1ccccc1.C[O-]**
1. C/N=C/OC.[O-]c1ccccc1; barrier 10 ± 4 kJ/mol   ΔE = -137 ± 4 kJ/mol
2. C/N=C/Oc1[c-]cccc1.CO; barrier 36 ± 4 kJ/mol   ΔE = 32 ± 4 kJ/mol
3. CO.[CH2-]/N=C/Oc1ccccc1; barrier 45 ± 4 kJ/mol   ΔE = 34 ± 4 kJ/mol

---

**C#CC/C=N/C.[C-]#N**
1. C#N.[CH-]=C=C/C=N/C; barrier 60 ± 2 kJ/mol   ΔE = 9 ± 2 kJ/mol
2. [CH-]=C(C#N)C/C=N/C; barrier 89 ± 2 kJ/mol   ΔE = -6 ± 2 kJ/mol
3. C/N=C/C/[C-]=C\C#N; barrier 106 ± 2 kJ/mol   ΔE = -13 ± 2 kJ/mol
4. C/N=C/C/[C-]=C/C#N; barrier 149 ± 2 kJ/mol   ΔE = -13 ± 2 kJ/mol
5. C#CC[CH-]N(C)C#N; barrier 185 ± 2 kJ/mol   ΔE = 139 ± 2 kJ/mol

---

**C=NCN(C)C.[OH-]**
1. O.[CH-]=NCN(C)C; barrier 37 ± 2 kJ/mol   ΔE = 29 ± 2 kJ/mol
2. C=N[CH-]N(C)C.O; barrier 44 ± 2 kJ/mol   ΔE = 9 ± 2 kJ/mol
3. C=NCNC.C[O-]; barrier 336 ± 2 kJ/mol   ΔE = 16 ± 2 kJ/mol